Computed reactions, easiest found (electronic energies, gas phase; reactants and products apart; closed-shell steps only; machine-learned potential)

reaction, barrier, reaction energy (kJ/mol)
Br.COc1ccc(C(C)Br)cc1>>CO[C@]1(Br)C=C[C@H]([C@@H](C)Br)C=C1,115 ± 4,65 ± 4
Br.COc1ccc(C(C)Br)cc1>>CO[C@@]1(Br)C=CC([C@H](C)Br)=CC1,120 ± 4,48 ± 4
Br.COc1ccc(C(C)Br)cc1>>CO[C@@]1(Br)C=CC([C@@H](C)Br)=CC1,132 ± 4,46 ± 4
Br.COc1ccc(C(C)Br)cc1>>COC1=C[C@@H](Br)[C@H]([C@H](C)Br)C=C1,143 ± 4,52 ± 4
Br.COc1ccc(C(C)Br)cc1>>COC1=CCC([C@@H](C)Br)=C[C@@H]1Br,162 ± 4,42 ± 4
Br.COc1ccc(C(C)Br)cc1>>COC1=CC[C@@](Br)([C@H](C)Br)C=C1,193 ± 4,54 ± 4
C=CCC(C)Br.Oc1ccccc1>>C[C@@H](Br)CCC[C@H]1C=CC=CC1=O,159 ± 4,-25 ± 4
C=CCC(C)Br.Oc1ccccc1>>C[C@@H](Br)C[C@@H]1C[C@H]2C=C[C@@H]1C=C2O,162 ± 4,10 ± 4
C=CCC(C)Br.Oc1ccccc1>>C[C@@H](Br)/C=C/C[C@@H]1C=CC=C(O)C1,208 ± 4,28 ± 4
C=CCC(C)Br.Oc1ccccc1>>CC(Br)CCCOc1ccccc1,222 ± 4,-63 ± 4
C=CCC(C)Br.Oc1ccccc1>>C[C@@H](Br)C/C=C\[C@H]1C=C[C@H](O)C=C1,281 ± 4,61 ± 4
Nc1ccc(C(Br)CBr)cc1>>NC1(Br)C=CC(=CCBr)C=C1,169 ± 3,111 ± 3
Nc1ccc(C(Br)CBr)cc1>>N=C1C=CC(C(Br)CBr)=CC1,354 ± 3,113 ± 3
Nc1ccc(C(Br)CBr)cc1>>NC1C=CC(=C(Br)CBr)C=C1,418 ± 3,142 ± 3
Nc1ccc(C(Br)CBr)cc1>>N=C1C=CC(C(Br)CBr)C=C1,465 ± 4,113 ± 3
C[C@@H](OCN)[C@H](F)C[SiH3]>>C[C@@H](F)[C@@H](C)OCN[SiH3],239 ± 3,-51 ± 3
C[C@@H](OCN)[C@H](F)C[SiH3]>>CC(/C=C/[SiH3])OCN.F,252 ± 3,55 ± 3
C[C@@H](OCN)[C@H](F)C[SiH3]>>C=O.C[C@@H](N)[C@H](F)C[SiH3],303 ± 3,60 ± 3
C[C@@H](OCN)[C@H](F)C[SiH3]>>C=CC(F)C[SiH3].NCO,313 ± 3,79 ± 3
C[C@@H](OCN)[C@H](F)C[SiH3]>>C/C=C(/F)C[SiH3].NCO,337 ± 3,64 ± 3
CC(Br)(C#N)CCSO>>CC(Br)(C#N)CC=S.O,235 ± 3,22 ± 3
CC(Br)(C#N)CCSO>>Br.C=C(C#N)CCSO,236 ± 9,74 ± 3
CC(Br)(C#N)CCSO>>Br.C/C(C#N)=C\CSO,240 ± 9,63 ± 3
CC(Br)(C#N)CCSO>>C=CSO.CC(Br)=C=N,296 ± 3,215 ± 3
CC(Br)(C#N)CCSO>>C[C@@H](C#N)[C@@H](Br)CSO,305 ± 3,-4 ± 3
C=C(NS)OC.FC1N=CNO1>>CO/C(C[C@@H]1NO[C@@H](F)N1)=N\S,85 ± 4,-90 ± 4
C=C(NS)OC.FC1N=CNO1>>CO/C(CN1CNOC1F)=N\S,200 ± 4,-58 ± 4
C=C(NS)OC.FC1N=CNO1>>CO[C@@H](CN1C=NO[C@H]1F)NS,215 ± 4,-104 ± 4